Addition, calculated (gas phase, no zero-point energy; relative to separate molecules)

barrier in kJ/mol
CP1CNCO1.N=CC#CN=S>>CP1CN(C(N)C#CN=S)CO1  169 ± 9
NC(N)=C(O)O.O=c1cccco1>>NC(N)(C(=O)O)C1C=CC=C(O)O1  84 ± 4
C=C/C(C)=N/N.C=CC1=CB1>>C=C/C(C)=N/N[C@@H]1B[C@H]1C=C  196 ± 3
C=NC(=S)Cl.OC1=NNC1=S>>C=N[C@@H](Cl)S[C@]1(O)N=NC1=S  129 ± 3
CCC(Cl)=C=O.CC[C@@H]1N[C@H]1N>>CC/C(Cl)=C(/[O-])[NH+]1C(N)C1CC  -12 ± 4
ClC1NC=CO1.O=C=NC(O)Cl>>O=C(N[C@@H](O)Cl)[C@@H]1C=N[C@@H](Cl)O1  154 ± 4